Calculated barriers (electronic energies, gas phase; from a machine-learned potential, ±0.03 eV)

Reactant: CCC(N)(O)CC(C)C
Product: CCC(=O)CC(C)C.N
Barrier: 1.77 eV

Reactant: CCC(N)(O)CC(C)C
Product: CCC(=N)CC(C)C.O
Barrier: 2.16 eV

Reactant: CCC(N)(O)CC(C)C
Product: C[CH-]C([NH3+])(O)CC(C)C
Barrier: 3.18 eV

Reactant: CCC(N)(O)CC(C)C
Product: CC.CC(C)CC(N)=O
Barrier: 3.32 eV

Reactant: CCC(N)(O)CC(C)C
Product: CC(C)C.CCC(N)=O
Barrier: 3.39 eV

Reactant: CCC(N)(O)CC(C)C
Product: CC(C)C.CCC(=N)O
Barrier: 4.17 eV

Reactant: N#CSC(=O)CC=O
Product: O=CCC(=O)N=C=S
Barrier: 1.44 eV

Reactant: N#CSC(=O)CC=O
Product: N=C=S.O=C=CC=O
Barrier: 1.73 eV

Reactant: N#CSC(=O)CC=O
Product: N#CSC(=O)/C=C/O
Barrier: 2.59 eV

Reactant: N#CSC(=O)CC=O
Product: N#CS/C(O)=C/C=O
Barrier: 2.78 eV